Computed activation energies (gas phase, no zero-point energy; relative to separate molecules; machine-learned potential, ±0.04 eV)

{
 "reactant": "CS/C=C(\\C)Cl.N=C1NOCS1",
 "reactions_ev": [
  {
   "product": "CS[C@H](NC1=NOCS1)[C@H](C)Cl",
   "barrier": 1.26,
   "type": "addition"
  },
  {
   "product": "C=C(Cl)[C@H](N[C@@H]1NOCS1)SC",
   "barrier": 1.88,
   "type": "addition"
  },
  {
   "product": "CS[C@H](/N=C1\\NOCS1)[C@H](C)Cl",
   "barrier": 2.36,
   "type": "addition"
  },
  {
   "product": "CS[C@H]1C(=N)NOCS[C@]1(C)Cl",
   "barrier": 2.79
  }
 ]
}